Computed reactions, easiest found (gas phase, electronic energies; reactants and products apart; closed-shell steps only; from a machine-learned potential)

product, reaction energy, barrier (kcal/mol)

# C[SiH2]OC1(F)OO1
C[SiH](O)OC(=O)F	-126.5 ± 0.5	24.0 ± 0.5
C[SiH2]OOC(=O)F	-11.3 ± 0.5	32.1 ± 0.5
C[SiH2]F.O=C1OO1	-4.6 ± 0.5	34.8 ± 0.5
C[SiH]=O.O=C(O)F	-55.3 ± 0.5	38.1 ± 2.1
# CC[C@@](C)(Cl)[C@@H]1SC1=O
CCC(C)(Cl)C=S.[C-]#[O+]	4.0 ± 0.6	30.1 ± 0.6  (retro-[2+1] cycloaddition)
C[C@@]1(Cl)CCC(=O)[C@H]1S	-18.9 ± 0.6	45.0 ± 0.6
CCC(C)(Cl)C(S)=C=O	2.6 ± 0.6	47.4 ± 0.6
C/C=C(\C)C1SC1=O.Cl	17.4 ± 0.6	51.2 ± 0.6  (loss of hydrogen chloride)
C=C(CC)C1SC1=O.Cl	19.4 ± 0.6	51.4 ± 0.6  (loss of hydrogen chloride)
CCC(C)(Cl)C(=S)C=O	4.9 ± 0.6	54.8 ± 0.6
# C#CC(=C=C=S)/C(C)=C(\N)O
C#C/C(C=C=S)=C(\C)C(=N)O	-8.7 ± 0.8	10.6 ± 0.8  ([1,5] hydrogen shift)
C#CC(=C=C=S)C(C)=C=N.O	33.7 ± 0.8	64.2 ± 0.8  (loss of water)
# C[SiH2]C(=S)Cl.ON1CC=C1Cl
C[SiH2][C@@H](Cl)S[C@]1(Cl)C=CN1O	-17.7 ± 0.8	23.5 ± 1.0  (addition)
# CC(=N)CC1=CNCO1
C=C1CC2(CNCO2)N1	8.3 ± 0.6	62.1 ± 0.6
CC(=N)CC1[CH-][NH+]=CO1	34.6 ± 0.6	63.7 ± 0.6  (hydrogen shift)
C=NCC(=O)CC(C)=N	-3.0 ± 0.6	70.4 ± 0.6
# C#CCCP.N=C=CCOF
C=C(CCP)C(C#N)COF	-58.4 ± 0.8	23.3 ± 0.8  (addition)
C#CCCPC(C=N)COF	-31.5 ± 0.8	36.0 ± 2.1  (addition)